[1,3] hydrogen shift: 25 computed examples (electronic energies, gas phase; closed-shell steps only)

(barrier, reaction energy; kcal/mol)
- C=C=C(CC)/C(C)=C/O → C=C=C(CC)C(C)C=O: 66.7 ± 0.4, -5.2 ± 0.4
- C=CC(OC#N)C(=O)O → C=CC(OC#N)=C(O)O: 73.0 ± 0.7, 18.4 ± 0.6
- C=C1CNC(=C)C1=O → [CH-]=C1[NH2+]CC(=C)C1=O: 78.1 ± 0.6, 65.4 ± 0.6
- SN/C=C1\C=CC1 → S/N=C/C1C=CC1: 61.7 ± 0.5, -4.5 ± 0.5
- NC(=O)[SiH2]C1CC1=S → N=C(O)[SiH2]C1CC1=S: 43.3 ± 0.6, 9.8 ± 0.6
- C=CC(OC#N)c1ccc(N)cc1 → C=CC(OC#N)C1=CCC(=N)C=C1: 81.9 ± 0.9, 27.9 ± 0.9
- CCC(C(C)=N)N(C)CS → C=C(N)C(CC)N(C)CS: 71.7 ± 0.7, 5.0 ± 0.7
- C=C(CCl)SCC → C=C([CH-]Cl)[SH+]CC: 80.4 ± 0.5, 70.8 ± 0.5
- COC(Cl)(Cl)C(C)=O → C=C(O)C(Cl)(Cl)OC: 72.9 ± 0.6, 12.4 ± 0.6
- C/C=C(\N)PC(=S)C(C)O → CC/C(N)=P/C(=S)C(C)O: 50.2 ± 0.7, -11.2 ± 0.7
- C[Si@@H]1C(O)=NCC[C@@]1(C)Cl → C[Si@@H]1C(=O)NCC[C@@]1(C)Cl: 32.6 ± 0.7, -8.3 ± 0.7
- CN1C=CC(N)C1=C=O → Cn1ccc(N)c1C=O: 59.9 ± 0.6, -42.1 ± 0.6
- CP(O)N(F)OC(=N)O → CP(O)N(F)OC(N)=O: 36.8 ± 0.6, -16.7 ± 0.6
- C/N=C(\C)C(S)SC(C)=O → CN/C(C)=C(/S)SC(C)=O: 53.7 ± 0.7, -0.7 ± 0.7
- NC(=O)O/C=C(\O)P → NC(=O)OCC(O)=P: 54.8 ± 0.6, -1.2 ± 0.6
- C=CC1=CCOCC1=O → C=CC1=CCOC=C1O: 71.7 ± 0.4, 12.1 ± 0.4
- O=C1NC1CC#CO → OC#CCC1N=C1O: 70.9 ± 0.6, 9.4 ± 0.6
- C=C1NCC1OC(N)=O → C=C1NCC1OC(=N)O: 53.0 ± 0.6, 20.7 ± 0.6
- C/N=C(/NCl)N1CO1 → CN/C(=N/Cl)N1CO1: 38.1 ± 0.6, -10.8 ± 0.6
- COC1=NCCCC1=O → COC1=NCCC=C1O: 71.7 ± 0.7, 4.5 ± 0.6
- CCO/C(=N/CS)NC → CCO/C(NC[S-])=[NH+]/C: 30.0 ± 0.6, 19.2 ± 0.6
- C/C=C(\N)PC(=S)C(C)O → C/C=C(N)/P=C(/S)C(C)O: 37.0 ± 0.7, 4.0 ± 0.7
- O=C1CNC(Br)=N1 → Oc1c[nH]c(Br)n1: 70.8 ± 0.5, 0.7 ± 0.5
- C[BH2-]OC(=[NH2+])C[SiH3] → C[BH2-][OH+]/C(N)=C\[SiH3]: 78.7 ± 0.5, 30.5 ± 0.5
- C=CC(C)(N)C=C → C=[C-]C(C)([NH3+])C=C: 69.4 ± 0.5, 68.6 ± 0.5